Calculated reactions, lowest barriers found (electronic energies, gas phase; reactants and products apart; ±0.7 kcal/mol)

product, barrier, reaction energy (kcal/mol)

FC(F)c1ccc[nH]1.Oc1ccccc1
O=C1C=CC=C[C@@H]1[C@@H]1C=C(C(F)F)NC1	42.0	20.1  (addition)
Oc1cccc([C@@H]2C=C[C@@H](C(F)F)N2)c1	63.0	1.4  (addition)
OC1=CCC=CC1c1cc[nH]c1C(F)F	67.2	8.9  (addition)
OC1(C(F)(F)c2ccc[nH]2)C=CCC=C1	72.8	8.8  (addition)

* * *

BC.OB(O)c1ccc[nH]1
CBC1(B(O)O)C=CCN1	36.0	-0.5  (addition)
CB[C@@H]1C=C[C@@H](B(O)O)N1	36.9	5.4  (addition)
BC1(B(O)O)C=CC=N1.C	38.7	10.3

* * *

C=C(C)OC(C)C(C)=S
C/C=C(\C)SCC(C)=O	21.0	-14.9  ([3,3] sigmatropic shift)
C/C=C(/C)SCC(C)=O	27.9	-14.0  ([3,3] sigmatropic shift)
C=CC(C)=S.CC(C)=O	42.6	2.2  (loss of acetone)
C=C1CS[C@@H](C)[C@@H](C)O1	44.3	-12.0
C=C1SC(C)(C)OC1C	45.6	-16.3
C=C(C)OC(C)C(=C)S	62.1	2.2  ([1,3] hydrogen shift)
CC1=C(C)SCC(C)O1	63.0	-18.4